Isomers, calculated energies in kcal/mol (electronic energies, gas phase; best shapes found; ±0.8 kcal/mol)

isomer,energy
C=CO/C(C#CCC)=C/C,0
CCC#CC1(C2CO2)CC1,13
CC=C=C=C(CC)C1CO1,13

isomer,energy
CC(C)C(=O)COC(=O)CCl,0
CC1(C)C(=O)COC1(O)CCl,0
CC(C)=C(O)COC(=O)CCl,8
CC(C)=C1COC(O)(CCl)O1,12